Easiest reactions found, calculated (gas phase, no zero-point energy; reactants and products apart; closed-shell steps only; machine-learned potential)

Br.CS(=O)c1ccccn1

| product | reaction energy (kcal/mol) | barrier (kcal/mol) |
|---|---|---|
| CS(=O)C1=NC(Br)C=CC1 | +13 ± 1 | 36 ± 1 |
| CS(=O)C1(Br)CC=CC=N1 | +13 ± 1 | 45 ± 1 |


C[C+](CO)c1ccc(C(F)(F)F)cc1

| product | reaction energy (kcal/mol) | barrier (kcal/mol) |
|---|---|---|
| CC(C=[OH+])c1ccc(C(F)(F)F)cc1 | -5 ± 1 | 13 ± 1 |
| CC(F)(CO)c1ccc([C+](F)F)cc1 | +8 ± 1 | 101 ± 1 |
| C/[O+]=C(\C)c1ccc(C(F)(F)F)cc1 | -14 ± 1 | 131 ± 2 |


BC.Oc1ccccn1

| product | reaction energy (kcal/mol) | barrier (kcal/mol) |
|---|---|---|
| CBC1C=CCN=C1O | -6 ± 1 | 29 ± 1 |
| CB[C@@H]1C=C[C@@H](O)N=C1 | +6 ± 1 | 30 ± 1 |
| CBC1C=CCC(O)=N1 | -5 ± 1 | 38 ± 1 |
| BCC1C=CCC(O)=N1 | +6 ± 1 | 53 ± 1 |
| BCC1(O)C=CCC=N1 | +17 ± 1 | 62 ± 1 |


CP(C)c1ccccn1.[SiH4]

| product | reaction energy (kcal/mol) | barrier (kcal/mol) |
|---|---|---|
| CP(C)[C@@H]1C=C[C@@H]([SiH3])C=N1 | +3 ± 1 | 42 ± 1 |
| CP(C)C1=NCC=CC1[SiH3] | +1 ± 1 | 42 ± 1 |
| CP(C)C1=NC([SiH3])C=CC1 | +2 ± 1 | 44 ± 1 |
| CP(C)C1([SiH3])C=CCC=N1 | +2 ± 1 | 45 ± 1 |
| CP(C)C1=CCC=CN1[SiH3] | -10 ± 1 | 51 ± 1 |
| CP(C)C1=CC([SiH3])C=CN1 | 0 ± 1 | 57 ± 1 |


CN.CS(=O)(=O)c1ccccn1

| product | reaction energy (kcal/mol) | barrier (kcal/mol) |
|---|---|---|
| CNS(C)(=O)(O)c1ccccn1 | +46 ± 1 | 53 ± 1 |
| CS(=O)(O)=C1N=CC=CC1CN | +35 ± 1 | 83 ± 1 |


CNCON=C=N/C=C/CO

| product | reaction energy (kcal/mol) | barrier (kcal/mol) |
|---|---|---|
| CNCOC(/C=N\C#N)CO | -46 ± 1 | 30 ± 2 |


C=CO.ClCc1ccccn1

| product | reaction energy (kcal/mol) | barrier (kcal/mol) |
|---|---|---|
| O[C@@H]1C[C@@H]2C=C[C@H]1C(CCl)=N2 | -6 ± 1 | 30 ± 1 |
| O[C@@H]1C[C@@]2(CCl)C=C[C@@H]1C=N2 | -5 ± 1 | 33 ± 1 |
| O=CCC1C=C(CCl)N=CC1 | +1 ± 1 | 44 ± 1 |
| O=CCC1C=NC(CCl)=CC1 | 0 ± 1 | 45 ± 1 |
| O=CC[C@@H]1C=CC=N[C@H]1CCl | +2 ± 1 | 47 ± 1 |
| O[C@@H]1CN2C=C[C@H]1C=C2CCl | +14 ± 1 | 47 ± 1 |
| C=C(O)C1C=CCC(CCl)=N1 | +4 ± 1 | 58 ± 1 |


NC(=O)c1ccccn1.O=CO

| product | reaction energy (kcal/mol) | barrier (kcal/mol) |
|---|---|---|
| NC(O)(OC=O)c1ccccn1 | +8 ± 1 | 14 ± 1 |
| NC(=O)C1(OC=O)CC=CC=N1 | +22 ± 1 | 54 ± 1 |
| NC(=O)[C@@H]1N=CC=C[C@H]1OC=O | +22 ± 1 | 55 ± 1 |


C[C@@]1(F)C(O)=CC[C@H]1O

| product | reaction energy (kcal/mol) | barrier (kcal/mol) |
|---|---|---|
| CC1=C(O)CC=C1O.F | +9 ± 1 | 56 ± 1 |
| CC1=C(O)C=CC1O.F | +16 ± 1 | 61 ± 1 |
| C[C@]1(F)[C@H]2CC[C@]1(O)O2 | +12 ± 1 | 68 ± 1 |
| C/C(F)=C(\O)CCC=O | +9 ± 1 | 70 ± 1 |
| CC1(F)C=CC=C1O.O | +17 ± 1 | 76 ± 1 |
| C=C[C@@H](O)[C@@](C)(F)C=O | +15 ± 1 | 77 ± 1 |
| C.OC1=C(F)C(O)C=C1 | +31 ± 1 | 86 ± 1 |
| C/C=C(/O)C(C)(F)C=O | +13 ± 1 | 88 ± 1 |
| CC(F)/C(O)=C\CC=O | +12 ± 1 | 91 ± 1 |


C=CCc1ccccn1.C=P

| product | reaction energy (kcal/mol) | barrier (kcal/mol) |
|---|---|---|
| CPC/C=C\c1ccccn1 | -33 ± 1 | 17 ± 1 |
| C=CC[C@@]12C=C[C@@H](C=N1)CP2 | -11 ± 1 | 17 ± 1 |
| C=PCCCc1ccccn1 | -28 ± 1 | 30 ± 1 |


BC(CCC)CCC

| product | reaction energy (kcal/mol) | barrier (kcal/mol) |
|---|---|---|
| CCCBCCCC | -11 ± 1 | 46 ± 1 |
| BC(C)CCCCC | +1 ± 1 | 70 ± 1 |
| BC(=C)CCC.CC | +17 ± 1 | 98 ± 1 |


CCC(NO)C(C)(C)OC

| product | reaction energy (kcal/mol) | barrier (kcal/mol) |
|---|---|---|
| CC/C=N\O.COC(C)C | +9 ± 1 | 98 ± 1 |